Easiest reactions found, calculated (gas phase, no zero-point energy; reactants and products apart; closed-shell steps only)

product, barrier, reaction energy (kcal/mol)

COC(C#CO)ON
CO.NOC=C=C=O	43.1 ± 0.6	-4.1 ± 0.6
C=O.NOC=C=CO	45.0 ± 0.6	4.4 ± 0.6
COC=C=C=O.NO	46.6 ± 0.6	-11.2 ± 0.6
COC(C=C=O)ON	62.7 ± 0.6	-33.4 ± 0.6

* * *

C=NCSCN.CC(CF)N=S
CC(CF)N(S)C/N=C/SCN	12.6 ± 2.2	-35.8 ± 2.2
C/C(CF)=N\SN(C)CSCN	12.9 ± 2.2	-38.4 ± 2.2

* * *

FCCC/C(Cl)=N\C=S
FCCCC1(Cl)N=CS1	22.9 ± 0.7	5.5 ± 0.6
FCC/C=C(Cl)\N=C/S	28.1 ± 0.6	5.1 ± 0.6
C=C(Cl)N=C=S.CCF	80.9 ± 0.6	8.6 ± 0.6

* * *

C=CNP1=CN=NC=1.CC(N)(N)CO
C[C@@H](NP1=CN=NC=1)N[C@](C)(N)CO	59.1 ± 1.0	-17.5 ± 1.0

* * *

COCC1C=C(C)CC1
C.CC1=CC(C=O)CC1	88.9 ± 2.0	-1.7 ± 0.4
C=O.CC1=CC(C)CC1	89.2 ± 2.0	9.1 ± 0.4
C[C@@H]1CC[C@H]2COC[C@H]21	97.7 ± 0.4	-16.3 ± 0.4

* * *

CNC([SiH3])COC
C[NH2+]C([SiH2-])COC	55.5 ± 0.5	39.3 ± 0.5
C=C([SiH3])NC.CO	66.5 ± 0.5	8.4 ± 0.5
CN[SiH2]CCOC	69.0 ± 0.5	-28.4 ± 0.5
C/N=C/[SiH3].COC	72.4 ± 2.1	20.2 ± 0.5
C/N=C/C[SiH3].CO	75.5 ± 0.5	3.9 ± 0.5
CN(C)C([SiH3])CO	76.8 ± 0.5	-5.1 ± 0.5
C=O.CNC(C)[SiH3]	85.4 ± 0.5	10.2 ± 0.5

* * *

CC#CCOPC
C=C=CC.CP=O	30.7 ± 0.5	5.5 ± 0.5
C=C=C=C.CPO	74.8 ± 0.5	23.1 ± 0.5

* * *

C/C(N)=C\C=N.CSNC1C=C1
C=C(N)[C@@H](C=N)[C@H]1C[C@@H]1NSC	26.0 ± 0.8	-42.6 ± 0.8

* * *

C=CC(=O)C(C)(C)P
C=CC1(O)PC1(C)C	46.7 ± 2.1	10.8 ± 0.6
CC(C)(P)C1=CCO1	54.1 ± 0.6	25.7 ± 0.6
CC(C)=P.CC=C=O	57.2 ± 0.6	25.7 ± 0.6
C=C(C)P.CC=C=O	67.2 ± 0.6	28.4 ± 0.6
C=CC=O.CC(C)=P	67.3 ± 0.6	25.1 ± 0.6
C=C.CC(C)=P.[C-]#[O+]	67.5 ± 2.1	28.8 ± 0.6
C=C(C)P.C=CC=O	82.2 ± 0.6	27.8 ± 0.6

* * *

C=C(C)CN=O.CC1=NONC1
C=C1CNON1C(C)(C)CN=O	39.8 ± 0.9	-2.9 ± 0.8

* * *

CC(=C=O)/C=C/C[SiH3]
CC1=CC(C[SiH3])C1=O	28.6 ± 0.6	0.6 ± 0.6
C/C(C=O)=C/C1C[SiH2]1	44.6 ± 0.6	8.2 ± 0.6
CC1=C(O)C1/C=C/[SiH3]	70.2 ± 0.6	39.0 ± 0.6

* * *

C=COC(F)=S.N#CC1CSC1
CC(N=C=C1CSC1)OC(F)=S	46.0 ± 0.9	1.9 ± 0.8
O=CC/C(=N\C(F)=S)C1CSC1	51.8 ± 0.8	-17.0 ± 0.8
FC(=S)OCCN=C=C1CSC1	53.1 ± 0.9	6.4 ± 0.8
O=CC/N=C(\C(F)=S)C1CSC1	58.1 ± 0.9	-5.5 ± 0.8